Calculated reactions, lowest barriers found (electronic energies, gas phase; relative to the pair in contact; products in contact; ±0.8 kcal/mol)

From CC(=O)OP(=O)([O-])O.[N-]=[N+]=N

| product | barrier (kcal/mol) | reaction energy (kcal/mol) |
|---|---|---|
| CC(=O)N=[N+]=[N-].O=P([O-])(O)O | 22 | 7 |
| CC(=O)OP1([O-])(O)NO1.N#N | 56 | 32 |